Easiest reactions found, calculated (gas phase, no zero-point energy; relative to separate molecules; products apart, ions in contact; closed-shell steps only)

CC1(NN)CN1.N/C(F)=C\N=O
- C/[NH+]=C(/C)NN.N=C(F)/C=N\[O-]: activation energy 44.0 ± 0.9 kcal/mol   energy change -27.8 ± 0.8 kcal/mol

C1C[SiH2]CN1.CCC(C)P
- CNCC[SiH2][C@H](C)[C@@H](C)P: activation energy 83.7 ± 0.7 kcal/mol   energy change -6.7 ± 0.7 kcal/mol

CS[C@@H]1CC[C@@H](O)CC1
- CSC1CC=CCC1.O: activation energy 73.0 ± 0.6 kcal/mol   energy change 13.4 ± 0.6 kcal/mol  (loss of water)
- C=S.OC1CCCCC1: activation energy 75.0 ± 2.1 kcal/mol   energy change 27.3 ± 0.6 kcal/mol
- CCC(CCC=O)SC: activation energy 89.3 ± 0.6 kcal/mol   energy change 12.9 ± 0.6 kcal/mol

CC1=CP1F.O=C1[C@H]2C[C@@]12S
- C=C1[C@H]([C@@]2(O)[C@H]3C[C@]32S)P1F: activation energy 39.0 ± 0.8 kcal/mol   energy change -4.1 ± 0.8 kcal/mol  (addition)

CC1=C/C(=N/N)C1
- C=C(C)C=C=NN: activation energy 37.1 ± 0.5 kcal/mol   energy change 4.8 ± 0.5 kcal/mol  (ring opening)
- CC1C=C(N=N)C1: activation energy 79.4 ± 0.5 kcal/mol   energy change 7.1 ± 0.5 kcal/mol  ([1,5] hydrogen shift)
- CC1=CC(NN)=C1: activation energy 103.6 ± 0.5 kcal/mol   energy change 40.7 ± 0.5 kcal/mol  ([1,3] hydrogen shift)

C=CCC(C)(O)CCS
- C=CC.CC(=O)CCS: activation energy 45.9 ± 0.6 kcal/mol   energy change 9.1 ± 0.6 kcal/mol  (loss of propene)
- C=CC/C(C)=C/CS.O: activation energy 69.4 ± 0.6 kcal/mol   energy change 14.6 ± 0.6 kcal/mol  (loss of water)
- C=CCC(=C)CCS.O: activation energy 70.3 ± 0.6 kcal/mol   energy change 16.9 ± 0.6 kcal/mol  (loss of water)
- C=CCC(C)(O)C=C.S: activation energy 74.2 ± 0.7 kcal/mol   energy change 21.8 ± 0.6 kcal/mol  (loss of hydrogen sulfide)
- C=CCC(C)(C)O.C=S: activation energy 84.7 ± 0.6 kcal/mol   energy change 25.6 ± 0.6 kcal/mol
- C.C=CCC(=O)CCS: activation energy 89.1 ± 0.6 kcal/mol   energy change 7.9 ± 0.6 kcal/mol  (loss of methane)

C[C-]1[S+]2OC12O.C[C@H]1P[C@]1(C)O
- CC(=C=O)SO.C[C@H]1P[C@]1(C)O: activation energy 14.8 ± 0.8 kcal/mol   energy change -15.3 ± 0.8 kcal/mol

O=NCC(O)(F)Cl
- C=NO.O=C(F)Cl: activation energy 33.3 ± 0.5 kcal/mol   energy change -5.7 ± 0.5 kcal/mol
- C=C(O)F.O=NCl: activation energy 33.7 ± 0.5 kcal/mol   energy change 20.9 ± 0.5 kcal/mol
- Cl.O=NCC(=O)F: activation energy 36.1 ± 0.5 kcal/mol   energy change 1.8 ± 0.5 kcal/mol  (loss of hydrogen chloride)
- F.O=NCC(=O)Cl: activation energy 45.0 ± 0.5 kcal/mol   energy change 4.3 ± 0.5 kcal/mol  (loss of hydrogen fluoride)
- O=NC(O)(F)CCl: activation energy 47.1 ± 2.1 kcal/mol   energy change -0.8 ± 0.5 kcal/mol
- C=C(O)Cl.O=NF: activation energy 51.1 ± 0.5 kcal/mol   energy change 30.8 ± 0.5 kcal/mol